Loss of ethylene: 12 computed examples (gas phase, electronic energies; products apart; closed-shell steps only)

barrier, reaction energy in eV
CCC(C)(CN)C(N)=O>>C/C(CN)=C(/N)O.C=C  2.97 ± 0.03  2.23 ± 0.03
CC1CO1>>C=C.C=O  3.52 ± 0.01  0.52 ± 0.01
CCC/C(=N\C)OC(N)CC>>C=C.CCC(N)O/C(C)=N/C  4.17 ± 0.09  1.04 ± 0.03
C=C(O)SCC>>C=C.CC(O)=S  1.78 ± 0.02  0.40 ± 0.02
CCCC(CC)(CN)OCC>>C=C.CCCC(O)(CC)CN  3.15 ± 0.03  0.67 ± 0.03
C/C=C(\CCC)C(C)[SiH3]>>C=C.C=C(CC)C(C)[SiH3]  2.62 ± 0.03  1.14 ± 0.03
CCC(CP(F)CCl)N=N>>C=C.N/N=C/CP(F)CCl  2.57 ± 0.03  0.98 ± 0.03
C/C=C/NCC>>C=C.CCC=N  2.55 ± 0.02  0.84 ± 0.02
CCO/C(=N\N)NC>>C=C.CN/C(O)=N/N  2.76 ± 0.02  0.41 ± 0.02
C=C1CCN1CC>>C=C.C=C1CCN1  3.37 ± 0.02  1.08 ± 0.02
CC#CC1(CC)CN1O>>C=C.CC=C=C1CN1O  2.91 ± 0.03  1.79 ± 0.03
C=C(C)N(CC)NC=O>>C=C.CC(C)=NNC=O  2.25 ± 0.03  0.43 ± 0.03